Calculated barriers (electronic energies, gas phase; relative to separate molecules; closed-shell steps only)

Start: C=CCP(C)Br.CC/N=C/ON
* CCNC=O.CP(Br)CC1CN1, activation energy 112 ± 4 kJ/mol
* C/C=N/C(CCCP(C)Br)ON, activation energy 145 ± 4 kJ/mol
Start: CC#CCC(=O)CC(C)C
* Cc1ccc(CC(C)C)o1, activation energy 251 ± 2 kJ/mol
* CC1=C=CC(CC(C)C)O1, activation energy 271 ± 2 kJ/mol
* C=C=CC.CC(C)C=C=O, activation energy 298 ± 2 kJ/mol
Start: CC(=O)Cc1cccs1
* C/C(O)=C\c1cccs1, activation energy 267 ± 3 kJ/mol
* CC1=C[C@@H]2SC=C[C@@H]2O1, activation energy 284 ± 3 kJ/mol
* CC(C=O)c1cccs1, activation energy 288 ± 3 kJ/mol
* C=C(O)Cc1cccs1, activation energy 291 ± 3 kJ/mol
* O=C1CC2(C=CCS2)C1, activation energy 303 ± 3 kJ/mol
* C[C@@H]1C=C2SC=C[C@@H]2O1, activation energy 305 ± 3 kJ/mol
* C=C1CC=CS1.C=C=O, activation energy 311 ± 9 kJ/mol
* C.O=C=Cc1cccs1, activation energy 377 ± 3 kJ/mol
* CC(=O)C=C=C/C=C\S, activation energy 391 ± 3 kJ/mol
* CC(=O)/C=C1\C=CCS1, activation energy 396 ± 3 kJ/mol
* C=C1CC2=CCC(O1)S2, activation energy 475 ± 3 kJ/mol